Ring opening, calculated (electronic energies, gas phase; machine-learned potential, ±0.6 kcal/mol)

(reaction energy; kcal/mol)
C=C(F)C1=C2CN2O1 | C=C(F)C(=O)C1=NC1 | -79.5
CN1OC=C1CCO | C/N=C(/C=O)CCO | -55.7
NC1(Cl)OC1=C=S | [NH2+]=C(Cl)OC#C[S-] | 15.3
C=C(S)C1=C(CO)CN1 | C=C(S)C(=N)C(=C)CO | -17.1
ClC1=C(Cl)C2(C1)NO2 | C=C(Cl)/C(Cl)=C1\NO1 | 4.8
C[C@H](N)C1=C[C@@H](O)C1=O | CC(N)C(=C=O)/C=C\O | -2.4